Computed reactions and barriers (electronic energies, gas phase; reactants and products apart; from a machine-learned potential, ±0.8 kcal/mol)

reactant: C[C:2](=O)[O:1]C(=O)CN.F[B:3](F)[F:4]
product: C[C:2](=O)[F:4].NCC(=O)[O:1][B:3](F)F
bonds: broken O1–C2, B3–F4; formed O1–B3, C2–F4
barrier: 16 kcal/mol
reaction energy: 7 kcal/mol

reactant: CC(=O)[O:2][C:1](=O)CN.F[B:3](F)[F:4]
product: CC(=O)[O:2][B:3](F)F.NC[C:1](=O)[F:4]
bonds: broken C1–O2, B3–F4; formed C1–F4, O2–B3
barrier: 21 kcal/mol
reaction energy: 6 kcal/mol

reactant: CC(OC([CH2:1]N)=[O:2])=[O:3].F[B:4](F)F
product: CC(O/C(=[CH:1]/N)[O:2][B-:4](F)(F)F)=[OH+:3]
bonds: broken C1–H5; formed O2–B4, O3–H5
barrier: 25 kcal/mol
reaction energy: 12 kcal/mol

reactant: C[C:3](O[C:1](CN)=[O:2])=[O:4].F[B:5](F)[F:6]
product: C[C@@:3]1([F:6])O[C@:1](CN)([O:2][B:5](F)F)[O:4]1
bonds: broken B5–F6; formed C1–O4, O2–B5, C3–F6
barrier: 30 kcal/mol
reaction energy: 17 kcal/mol